Computed reactions and their energies (gas phase, no zero-point energy; relative to the pair in contact; products in contact; from a machine-learned potential)

reactant: Clc1ccc(C2[O:1][CH2:2]2)cc1.[O-][N+]([O-])=[CH2:3]
product: O=[N+]([O-])[CH2:3][CH2:2]C(c1ccc(Cl)cc1)[O-:1]
bonds: broken O1-C2; formed C2-C3
reaction energy: -1.09 ± 0.04 eV

reactant: C=[N+]([O-])[O-:3].Clc1ccc(C2[O:1][CH2:2]2)cc1
product: C=[N+]([O-])[O:3][CH2:2]C(c1ccc(Cl)cc1)[O-:1]
bonds: broken O1-C2; formed C2-O3
reaction energy: +0.09 ± 0.04 eV

reactant: C=[N+]([O-])[O-:3].Clc1ccc([CH:1]2C[O:2]2)cc1
product: C=[N+]([O-])[O:3][CH:1](C[O-:2])c1ccc(Cl)cc1
bonds: broken C1-O2; formed C1-O3
reaction energy: +0.35 ± 0.04 eV

reactant: Clc1ccc(C2CO2)[cH:1]c1.[O-][N+]([O-])=[CH2:2]
product: Clc1ccc(C2CO2)[c-:1]c1.O=[N+]([O-])[CH3:2]
bonds: broken C1-H3; formed H3-C2
reaction energy: +1.39 ± 0.04 eV

reactant: Clc1ccc([CH:1]2[O:2][CH2:3]2)cc1.[O-][N+:5]([O-])=[CH2:4]
product: Clc1ccc([CH:1]=[CH2:3])cc1.O=[N:5][O-].[O:2]=[CH2:4]
bonds: broken C1-O2, O2-C3, C4-N5; formed O2-C4
reaction energy: -0.60 ± 0.05 eV


reactant: CCN=[C:1]=[N-:2].[FH:3]
product: CC/N=[C:1](/[NH-:2])[F:3]
bonds: broken H4-F3; formed C1-F3, N2-H4
reaction energy: +0.87 ± 0.02 eV

reactant: CC[N:1]=[C:2]=[N-].[FH:3]
product: CC[NH:1][F:3].N#[C-:2]
bonds: broken N1-C2, H4-F3; formed N1-H4, N1-F3
reaction energy: +2.67 ± 0.02 eV